Isomers by computed energy, kJ/mol (gas phase, electronic energies; best shapes found; ±2 kJ/mol)

| isomer | energy |
|---|---|
| C/C=C(/CC)C(=N)Cl | 0 |
| C/C=C/CCC(=N)Cl | 2 |
| CC(Cl)C1=C(N)CC1 | 39 |
| C/C=C1/CCC1(N)Cl | 42 |
| CC[C@]12CC[C@@]1(Cl)N2 | 102 |

---

| isomer | energy |
|---|---|
| C=C1NC(C)(C)C(F)O1 | 0 |
| CC(C)(N)C(F)C=C=O | 30 |
| C#COC(F)C(C)(C)N | 184 |
| C[C@]1(N)CC[C]O[C@H]1F | 216 |

---

| isomer | energy |
|---|---|
| CC1(F)CCSC1=O | 0 |
| CC1(F)CCOC1=S | 64 |
| C=CC(C)(F)C(O)=S | 106 |
| CC(F)(C=S)CC=O | 124 |

---

| isomer | energy |
|---|---|
| C/C=C/C#CCCOC(C)=N | 0 |
| CC=C=C=C1CCOC1(C)N | 21 |
| CC=C=C=C(CCO)C(C)=N | 34 |
| CC=C=C=CCCOC(C)=N | 44 |

---

| isomer | energy |
|---|---|
| O=C1CCSC(=O)C1 | 0 |
| C=C1OC(=O)CCS1 | 57 |
| CC(=O)SCC=C=O | 81 |
| C=CC(=O)OC(C)=S | 94 |
| C=COC(=O)CC=S | 121 |
| C=CC(=O)OC(=C)S | 124 |
| C=C1OC(O)=CCS1 | 134 |
| C=C(O)SCC=C=O | 172 |

---

| isomer | energy |
|---|---|
| C=C1CC/C(=N\C)C1 | 0 |
| C=NC(=C)CC(=C)C | 69 |
| C=N[C@]12CC[C@@]1(C)C2 | 112 |